C=CC#N with 10 partners: lowest computed barriers found (electronic energies, gas phase; relative to separate molecules; machine-learned potential, ±0.5 kcal/mol)

barrier and reaction energy in kcal/mol
methylborane → CBC(C)C#N   -1.6   -36.4
dimethylborane → CB(C)C(C)C#N   4.6   -36.4
diazomethane → N#CC1CCN=N1   9.9   -33.4
cyclopentadiene → N#C[C@H]1C[C@@H]2C=C[C@H]1C2   14.2   -29.5
methyl azide → CN1CC(C#N)N=N1   16.7   -23.5
imidazole → N#C[C@H]1C[C@@H]2N=C[C@H]1N2   21.3   -5.5
pyridine → N#C[C@H]1C[C@H]2C=C[C@@H]1C=N2   27.1   -5.2
hydrazine → N#CCCNN   37.1   -22.2
ethanol → CCOCCC#N   44.9   -17.0
methanol → COCCC#N   45.0   -17.3